Easiest reactions found, calculated (gas phase, electronic energies; reactants and products apart; closed-shell steps only; machine-learned potential)

{
  "reactant": "C=CO.N=CCF",
  "reactions_kj_mol": [
    {
      "product": "NC(CF)CC=O",
      "reaction_energy": -127,
      "barrier": 74,
      "error": 2,
      "type": "addition"
    },
    {
      "product": "C=COC(N)CF",
      "reaction_energy": -70,
      "barrier": 162,
      "error": 2,
      "type": "addition"
    },
    {
      "product": "CC(O)N/C=C/F",
      "reaction_energy": -80,
      "barrier": 168,
      "error": 2,
      "type": "addition"
    },
    {
      "product": "O=CCNCCF",
      "reaction_energy": -89,
      "barrier": 176,
      "error": 2,
      "type": "addition"
    }
  ]
}


{
  "reactant": "C=C1[C@H](C)[C@H]2O[C@@H]12",
  "reactions_kj_mol": [
    {
      "product": "C=C1[CH-][O+]=CC1C",
      "reaction_energy": 35,
      "barrier": 132,
      "error": 8,
      "type": "ring opening"
    },
    {
      "product": "C=C=CO/C=C/C",
      "reaction_energy": 8,
      "barrier": 173,
      "error": 1
    },
    {
      "product": "C=C1[C@H](C)[C@@H]1C=O",
      "reaction_energy": -60,
      "barrier": 177,
      "error": 8
    },
    {
      "product": "C=C1C(C)=CC1O",
      "reaction_energy": -74,
      "barrier": 275,
      "error": 1
    },
    {
      "product": "C[C@H]1C2=C[C@@H]1OC2",
      "reaction_energy": 238,
      "barrier": 300,
      "error": 2,
      "type": "[1,3] shift of a group"
    }
  ]
}


{
  "reactant": "CS(=O)C=N.Oc1ccccc1",
  "reactions_kj_mol": [
    {
      "product": "CS(=O)C1NC2C=CC1C(O)=C2",
      "reaction_energy": 46,
      "barrier": 153,
      "error": 4,
      "type": "[4+2] cycloaddition"
    },
    {
      "product": "CS(=O)C(=N)C1C=CCC=C1O",
      "reaction_energy": 10,
      "barrier": 269,
      "error": 4,
      "type": "addition"
    },
    {
      "product": "C[S+]1[CH-]NC2C=C(O)C=CC2O1",
      "reaction_energy": 200,
      "barrier": 322,
      "error": 4,
      "type": "[4+2] cycloaddition"
    }
  ]
}


{
  "reactant": "C[C@H]1[C@H]2CO[C@@H]1S2",
  "reactions_kj_mol": [
    {
      "product": "C/C=C\\OCC=S",
      "reaction_energy": 47,
      "barrier": 185,
      "error": 2
    }
  ]
}


{
  "reactant": "C=COC.N=CC(F)(F)F",
  "reactions_kj_mol": [
    {
      "product": "COC(C)/N=C/C(F)(F)F",
      "reaction_energy": -97,
      "barrier": 203,
      "error": 3,
      "type": "addition"
    },
    {
      "product": "CO/C=C\\C(N)C(F)(F)F",
      "reaction_energy": -101,
      "barrier": 213,
      "error": 9,
      "type": "addition"
    },
    {
      "product": "CNC(CC=O)C(F)(F)F",
      "reaction_energy": -147,
      "barrier": 302,
      "error": 9
    },
    {
      "product": "COC(C)C(=N)C(F)(F)F",
      "reaction_energy": -105,
      "barrier": 310,
      "error": 3,
      "type": "addition"
    },
    {
      "product": "COC(F)CC(F)(F)C=N",
      "reaction_energy": -94,
      "barrier": 360,
      "error": 3
    },
    {
      "product": "COCCC(=N)C(F)(F)F",
      "reaction_energy": -105,
      "barrier": 388,
      "error": 3,
      "type": "addition"
    }
  ]
}


{
  "reactant": "N#C[C@H]1C[C@@]12CN2",
  "reactions_kj_mol": [
    {
      "product": "N=C=CCC1=NC1",
      "reaction_energy": 67,
      "barrier": 213,
      "error": 2
    },
    {
      "product": "N=C1CC=C=NC1",
      "reaction_energy": 36,
      "barrier": 239,
      "error": 2
    },
    {
      "product": "N#CCCC1=NC1",
      "reaction_energy": -44,
      "barrier": 268,
      "error": 2
    },
    {
      "product": "N#CC1=C(CN)C1",
      "reaction_energy": 21,
      "barrier": 309,
      "error": 2
    },
    {
      "product": "N=C=CCC1=CN1",
      "reaction_energy": 208,
      "barrier": 326,
      "error": 2
    },
    {
      "product": "N#CC1C=C1CN",
      "reaction_energy": 15,
      "barrier": 347,
      "error": 2
    },
    {
      "product": "N#CCCC1=CN1",
      "reaction_energy": 94,
      "barrier": 363,
      "error": 9
    },
    {
      "product": "CC(C#N)C1=NC1",
      "reaction_energy": -34,
      "barrier": 367,
      "error": 2
    }
  ]
}


{
  "reactant": "CCNCC(C)(C=N)CC",
  "reactions_kj_mol": [
    {
      "product": "CCNCC(C)CC.[C-]#[NH+]",
      "reaction_energy": 107,
      "barrier": 371,
      "error": 3
    },
    {
      "product": "C#N.CCNCC(C)CC",
      "reaction_energy": 43,
      "barrier": 429,
      "error": 3,
      "type": "loss of hydrogen cyanide"
    },
    {
      "product": "C.C=NCC(C)(C=N)CC",
      "reaction_energy": 68,
      "barrier": 453,
      "error": 3,
      "type": "loss of methane"
    }
  ]
}


{
  "reactant": "CCN1CCC(C)(F)O1",
  "reactions_kj_mol": [
    {
      "product": "C=C1CCN(CC)O1.F",
      "reaction_energy": 91,
      "barrier": 215,
      "error": 3,
      "type": "loss of hydrogen fluoride"
    },
    {
      "product": "CC/N=C/CC(C)(O)F",
      "reaction_energy": -129,
      "barrier": 292,
      "error": 9
    },
    {
      "product": "C=C(F)CCN(O)CC",
      "reaction_energy": 86,
      "barrier": 309,
      "error": 3
    },
    {
      "product": "CCN(O)C/C=C(/C)F",
      "reaction_energy": 82,
      "barrier": 375,
      "error": 3
    }
  ]
}